Isomers, calculated energies in kcal/mol (electronic energies, gas phase; best shapes found; from a machine-learned potential, ±0.6 kcal/mol)

isomer,energy
CN1CN[C@@](C)(O)[C@@H]1O,0
C[C@H]1N(O)CN[C@@]1(C)O,27
CC(=O)C(C)N(O)CN,34
CN[C@@](C)(O)[C@@H](C)N=O,49
CCC(C)(O)NCN=O,49
[CH2-][C@@]1(O)[NH2+]CN(O)[C@@H]1C,87

isomer,energy
CNCCN(C)C=S,0
CN1CCN(C)C1S,6
CN1CC[NH+](C)C1[S-],19

isomer,energy
CC(=O)/N=C/C(=C=N)C(=N)N,0
CC(=O)C(=N)C(=C=N)C(=N)N,1
CC1(O)N=C1C(=C=N)C(=N)N,31

isomer,energy
CN1CC(C)(S)C(F)=N1,0
CC1CN(C)[N+]([S-])=C1F,21
CC1=C(F)N(S)N(C)C1,26
CC1=C(F)N=[SH]N(C)C1,27
CC1=C(F)N([S-])[NH+](C)C1,42

isomer,energy
NBCC(N)(Br)CO,0
BN[C@H](O)[C@@](C)(N)Br,9
N[C@]1(Br)C[BH2-][NH2+][C@@H]1O,22
N=C(Br)C[BH2-][NH2+]CO,30
NC(Br)C[BH2-][NH2+]C=O,31

isomer,energy
CC(C)(C=C=S)/C=C/Br,0
CC1(C)C(=C=S)C1CBr,8
CC(C)(C#CS)/C=C/Br,12